Lowest calculated barriers found (gas phase, no zero-point energy)

reaction, barrier, reaction energy (eV)
C#CN1N[C@@H]2C[C@@H]21>>C#C/N=C\CC=N  1.12 ± 0.09  -2.34 ± 0.02
C#CN1N[C@@H]2C[C@@H]21>>C#C/N=C/CC=N  1.46 ± 0.09  -2.35 ± 0.02
C#CN1N[C@@H]2C[C@@H]21>>C#C/N=[NH+]/[CH-]C=C  2.15 ± 0.02  -1.02 ± 0.02
C#CN1N[C@@H]2C[C@@H]21>>C=C=NNC1C=C1  2.31 ± 0.02  -0.31 ± 0.02
C#CN1N[C@@H]2C[C@@H]21>>C=[C-][N+]1=N[C@@H]2C[C@@H]21  2.41 ± 0.02  0.65 ± 0.02